Computed reactions, easiest found (gas phase, no zero-point energy; reactants and products apart; closed-shell steps only)

Reactant: O=NC1(Br)CNCO1
Product: C=NCO/C(Br)=N\O
Barrier: 152 ± 2 kJ/mol
Reaction energy: 18 ± 2 kJ/mol

Reactant: O=NC1(Br)CNCO1
Product: [O-]NC1(Br)C=[NH+]CO1
Barrier: 199 ± 2 kJ/mol
Reaction energy: 116 ± 3 kJ/mol

Reactant: O=NC1(Br)CNCO1
Product: Br.O=NC1=CNCO1
Barrier: 201 ± 9 kJ/mol
Reaction energy: 75 ± 2 kJ/mol

Reactant: O=NC1(Br)CNCO1
Product: O[N-]C1(Br)C[NH+]=CO1
Barrier: 239 ± 9 kJ/mol
Reaction energy: 187 ± 9 kJ/mol

Reactant: O=NC1(Br)CNCO1
Product: O=[N+]=C(Br)CNC[O-]
Barrier: 266 ± 9 kJ/mol
Reaction energy: 239 ± 9 kJ/mol

Reactant: [BH3-]O/C(C)=[NH+]\c1ccc(C)cc1
Product: [BH3-]/[O+]=C(C)/N=C1\C=CC(C)=CC1
Barrier: 339 ± 4 kJ/mol
Reaction energy: 140 ± 4 kJ/mol

Reactant: B[C@@]12C[C@@H]1C2.C=C(S)SC
Product: CS[C@](C)(S)B[C@@]12C[C@@H]1C2
Barrier: 27 ± 3 kJ/mol
Reaction energy: -132 ± 3 kJ/mol

Reactant: FC1C=NO/C1=C\S
Product: O=C1[C@@H](F)C=N[C@H]1S
Barrier: 113 ± 9 kJ/mol
Reaction energy: -129 ± 2 kJ/mol

Reactant: FC1C=NO/C1=C\S
Product: FC(S)c1ccno1
Barrier: 183 ± 2 kJ/mol
Reaction energy: -75 ± 2 kJ/mol

Reactant: FC1C=NO/C1=C\S
Product: FC1C=[NH+]O/C1=C\[S-]
Barrier: 259 ± 2 kJ/mol
Reaction energy: 156 ± 3 kJ/mol